Computed reactant, transition state and product (gas phase, electronic energies; machine-learned potential, ±0.6 kcal/mol)

C=C(C)N1OCCN(C)P1 → C=C(C)N=[PH]1OCCN1C ([1,2] shift of a group)

Start (Å)
C 2.251 -0.884 1.803
C 1.210 -0.042 1.738
C 0.922 0.997 2.775
N 0.371 -0.008 0.617
O -0.996 0.209 0.979
C -1.538 1.106 0.015
C -1.076 0.744 -1.399
N -0.892 -0.694 -1.477
C -0.936 -1.240 -2.822
P 0.394 -1.326 -0.546
H 2.976 -0.787 2.595
H 2.408 -1.666 1.072
H -0.010 0.777 3.291
H 1.731 1.024 3.501
H 0.821 1.980 2.315
H -2.614 0.984 0.117
H -1.257 2.134 0.255
H -0.155 1.283 -1.653
H -1.846 1.040 -2.113
H -1.917 -1.060 -3.260
H -0.174 -0.805 -3.480
H -0.774 -2.317 -2.779
H 1.538 -0.779 -1.225

Saddle point (Å), 34.5 kcal/mol above the start
C 2.648 -0.758 1.444
C 1.573 0.050 1.480
C 1.315 1.037 2.575
N 0.680 0.122 0.408
O -1.208 -0.028 1.005
C -2.051 0.798 0.224
C -1.612 0.686 -1.227
N -1.123 -0.677 -1.412
C -0.637 -0.928 -2.758
P -0.171 -1.246 -0.120
H 3.401 -0.682 2.214
H 2.818 -1.433 0.619
H 0.350 0.825 3.035
H 2.095 0.986 3.332
H 1.270 2.045 2.166
H -3.067 0.415 0.359
H -2.015 1.826 0.587
H -0.827 1.416 -1.456
H -2.453 0.862 -1.900
H -1.445 -0.765 -3.470
H 0.204 -0.273 -3.022
H -0.308 -1.961 -2.850
H 1.002 -1.650 -0.912

Product (Å), -60.1 kcal/mol from the start
C 2.495 -1.520 0.830
C 1.955 -0.357 1.224
C 2.408 0.356 2.464
N 0.961 0.312 0.499
O -1.693 0.487 0.971
C -2.810 0.640 0.086
C -2.228 0.821 -1.310
N -1.029 0.005 -1.293
C -0.139 0.100 -2.435
P -0.449 -0.220 0.240
H 3.273 -1.990 1.413
H 2.178 -2.002 -0.085
H 1.577 0.448 3.165
H 3.228 -0.171 2.947
H 2.728 1.366 2.212
H -3.428 -0.257 0.138
H -3.386 1.498 0.420
H -1.979 1.870 -1.503
H -2.929 0.483 -2.075
H -0.593 -0.374 -3.306
H 0.083 1.143 -2.673
H 0.798 -0.399 -2.207
H -0.586 -1.568 0.599

Bond lengths, start to saddle to product (Å; atoms in order): N4–O5 1.43, 1.99, 2.70; O5–P10 2.57, 1.96, 1.61


CCC(=O)SC#CF → CCC(=O)C(F)=C=S ([1,3] shift of a group)

Start (Å)
C 1.402 -0.370 -1.229
C 0.226 0.434 -0.680
C 0.621 1.093 0.616
O 1.562 1.830 0.734
S -0.304 0.789 2.138
C -1.566 -0.242 1.699
C -2.505 -0.970 1.512
F -3.495 -1.743 1.285
H 2.283 0.260 -1.316
H 1.158 -0.769 -2.212
H 1.638 -1.205 -0.571
H -0.654 -0.188 -0.553
H -0.027 1.247 -1.362

Saddle point (Å), 36.7 kcal/mol above the start
C 0.689 -0.546 -1.450
C 0.077 0.641 -0.713
C 0.436 0.565 0.741
O 1.443 0.452 1.322
S -1.224 1.970 1.709
C -1.108 0.330 1.774
C -1.209 -0.913 1.557
F -0.756 -2.072 1.928
H 1.773 -0.543 -1.364
H 0.424 -0.487 -2.505
H 0.310 -1.487 -1.055
H -1.002 0.676 -0.807
H 0.489 1.582 -1.077

Product (Å), -23.3 kcal/mol from the start
C 0.542 -0.611 -1.817
C -0.077 0.118 -0.639
C 0.420 -0.409 0.686
O 1.226 -1.306 0.793
S -2.034 2.367 1.821
C -1.006 1.212 1.898
C -0.124 0.223 1.907
F 0.319 -0.257 3.075
H 1.625 -0.515 -1.805
H 0.166 -0.203 -2.753
H 0.307 -1.672 -1.781
H -1.166 0.033 -0.648
H 0.141 1.189 -0.678

Bond lengths, start to saddle to product (Å; atoms in order): C3–S5 1.81, 2.38, 3.88; C3–C7 3.85, 2.36, 1.48